Computed reactions, easiest found (gas phase, electronic energies; reactants and products apart; closed-shell steps only)

C[C@@H]1C[C@@](C)(O)C1(C)C
→ CC1=CC(C)C1(C)C.O: Ea = 305 ± 2 kJ/mol, reaction energy 70 ± 2 kJ/mol  (loss of water)
→ CC(=O)C(C)(C)C(C)C: Ea = 311 ± 2 kJ/mol, reaction energy -56 ± 2 kJ/mol
→ CC(=O)CC(C)C(C)C: Ea = 312 ± 2 kJ/mol, reaction energy -57 ± 2 kJ/mol
→ C.CC1CC(=O)C1(C)C: Ea = 371 ± 2 kJ/mol, reaction energy 30 ± 2 kJ/mol  (loss of methane)
Fc1ccc(C2=CC2)cc1.c1c[nH]cn1
→ Fc1ccc([C@@]23C[C@@H]2[C@H]2C=N[C@@H]3N2)cc1: Ea = 91 ± 4 kJ/mol, reaction energy -97 ± 4 kJ/mol  ([4+2] cycloaddition)
→ F[C@@]12C=CC(C3=CC3)=C[C@@H]1[C@H]1C=N[C@@H]2N1: Ea = 190 ± 5 kJ/mol, reaction energy 115 ± 4 kJ/mol  ([4+2] cycloaddition)
→ FC1=CC=C(C2=CC2)[C@@H]2[C@H]1[C@@H]1N=C[C@H]2N1: Ea = 190 ± 4 kJ/mol, reaction energy 107 ± 4 kJ/mol  ([4+2] cycloaddition)
C=CO.CC(=O)C1=CC1
→ CC(=O)[C@@H]1C[C@H]1CC=O: Ea = 55 ± 2 kJ/mol, reaction energy -257 ± 2 kJ/mol  (addition)
C=C=C=NCB(C#CC)SC
→ C=CC#[N+]/C=[B-](/C#CC)SC: Ea = 201 ± 3 kJ/mol, reaction energy -29 ± 3 kJ/mol  ([1,4] hydrogen shift)
→ C=C=C=NC[B-](=C=CC)[S+]=C: Ea = 258 ± 9 kJ/mol, reaction energy 189 ± 9 kJ/mol  ([1,5] hydrogen shift)
BO.C1=CC1
→ OBC1CC1: Ea = 23 ± 1 kJ/mol, reaction energy -269 ± 1 kJ/mol  (addition)
→ B[C@@H]1C[C@@H]1O: Ea = 112 ± 1 kJ/mol, reaction energy -44 ± 1 kJ/mol
→ C/C=C\BO: Ea = 140 ± 1 kJ/mol, reaction energy -296 ± 1 kJ/mol
→ BOC1CC1: Ea = 197 ± 2 kJ/mol, reaction energy -166 ± 2 kJ/mol  (addition)
C=CC(=[OH+])[BH2-]Cl.PCC1=CCC1
→ C[C@@H](C(=[OH+])[BH2-]Cl)[C@@]1(CP)C=CC1: Ea = 90 ± 4 kJ/mol, reaction energy -120 ± 4 kJ/mol  (addition)
N#CC12[C]NN1P2.O=C1C(F)N1O
→ N#C[C@@]1(PO)[N-][NH+]=C1[C@H](F)N=C=O: Ea = 34 ± 4 kJ/mol, reaction energy -580 ± 4 kJ/mol
C=C(N)CC[SiH](Cl)C(=S)CC
→ C=C(N)CC/[Si](Cl)=C(\S)CC: Ea = 228 ± 3 kJ/mol, reaction energy 101 ± 3 kJ/mol  ([1,3] hydrogen shift)
→ CCC(=S)[SiH](Cl)CCC(C)=N: Ea = 284 ± 3 kJ/mol, reaction energy -10 ± 3 kJ/mol  ([1,3] hydrogen shift)
→ C=C([NH3+])[CH-]C[SiH](Cl)C(=S)CC: Ea = 337 ± 3 kJ/mol, reaction energy 262 ± 3 kJ/mol  ([1,3] hydrogen shift)
→ C=C=N.CCC(=S)[SiH](Cl)CC: Ea = 455 ± 3 kJ/mol, reaction energy 129 ± 3 kJ/mol